Computed reactions and their energies (gas phase, electronic energies; products apart, ions in contact; closed-shell steps only; from a machine-learned potential)

{
  "reactant": "O[C@@H]1C[C@@H](Cl)CO1",
  "reactions_kj_mol": [
    {
      "product": "O=CCC(Cl)CO",
      "reaction_energy": 25,
      "error": 2
    },
    {
      "product": "Cl.OC1C=CCO1",
      "reaction_energy": 81,
      "error": 2,
      "type": "loss of hydrogen chloride"
    },
    {
      "product": "Cl.OC1CC=CO1",
      "reaction_energy": 66,
      "error": 2,
      "type": "loss of hydrogen chloride"
    },
    {
      "product": "O[C@@H]1CC[C@@H](Cl)O1",
      "reaction_energy": -19,
      "error": 2
    },
    {
      "product": "ClC1C=COC1.O",
      "reaction_energy": 72,
      "error": 2,
      "type": "loss of water"
    },
    {
      "product": "O/C=C/C(Cl)CO",
      "reaction_energy": 56,
      "error": 2
    },
    {
      "product": "CC(Cl)COC=O",
      "reaction_energy": -27,
      "error": 2
    }
  ]
}

* * *

{
  "reactant": "C=CCC1=CC(=O)C=CC1([O-])F",
  "reactions_kj_mol": [
    {
      "product": "C=CCC1(F)C=C([O-])C=CC1=O",
      "reaction_energy": 25,
      "error": 4,
      "type": "[1,2] shift of a group"
    },
    {
      "product": "C=CCC1=CC([O-])=CC(F)C1=O",
      "reaction_energy": 30,
      "error": 4,
      "type": "[1,2] shift of a group"
    },
    {
      "product": "C=C/C=C1/C=C([O-])C=CC1=O.F",
      "reaction_energy": -24,
      "error": 4,
      "type": "loss of hydrogen fluoride"
    }
  ]
}

* * *

{
  "reactant": "C=C1CC1=C=NC",
  "reactions_kj_mol": [
    {
      "product": "C#CCC#CNC",
      "reaction_energy": 19,
      "error": 2
    },
    {
      "product": "C=C1CC1(C)C#N",
      "reaction_energy": -166,
      "error": 2,
      "type": "[1,3] shift of a group"
    },
    {
      "product": "C=NC#CC(=C)C",
      "reaction_energy": -75,
      "error": 2
    },
    {
      "product": "C=N[C]C1=C(C)C1",
      "reaction_energy": 91,
      "error": 2,
      "type": "[1,6] hydrogen shift"
    },
    {
      "product": "C#CCC=C=NC",
      "reaction_energy": -42,
      "error": 2
    },
    {
      "product": "C=CCC#CN=C",
      "reaction_energy": -51,
      "error": 2
    },
    {
      "product": "C=N/C=C1/CC1=C",
      "reaction_energy": -22,
      "error": 2,
      "type": "[1,3] hydrogen shift"
    }
  ]
}

* * *

{
  "reactant": "CC1=C(Br)N(C)C(=S)C1",
  "reactions_kj_mol": [
    {
      "product": "CC1=C(Br)N(C)[C@@H]2S[C@H]12",
      "reaction_energy": 65,
      "error": 3
    },
    {
      "product": "CC1C=C([S-])[N+](C)=C1Br",
      "reaction_energy": 109,
      "error": 3,
      "type": "[1,2] hydrogen shift"
    },
    {
      "product": "C=C1CC(S)=[N+](C)[C-]1Br",
      "reaction_energy": 189,
      "error": 3,
      "type": "[1,5] hydrogen shift"
    },
    {
      "product": "C=C(CC=S)/C(Br)=N/C",
      "reaction_energy": 110,
      "error": 3
    },
    {
      "product": "CC1=NC(=S)CC1(C)Br",
      "reaction_energy": -7,
      "error": 3
    }
  ]
}

* * *

{
  "reactant": "N=C(CO)N1CC=CS1",
  "reactions_kj_mol": [
    {
      "product": "N[C-](CO)[n+]1cccs1",
      "reaction_energy": 106,
      "error": 3,
      "type": "[1,4] hydrogen shift"
    },
    {
      "product": "OCC1=NCC(C=S)N1",
      "reaction_energy": -45,
      "error": 3,
      "type": "[3,3] sigmatropic shift"
    },
    {
      "product": "C=CC1NC(CO)=NS1",
      "reaction_energy": -29,
      "error": 3,
      "type": "[3,3] sigmatropic shift"
    },
    {
      "product": "N/C(=C/O)N1CC=CS1",
      "reaction_energy": 37,
      "error": 3,
      "type": "[1,3] hydrogen shift"
    },
    {
      "product": "N=C1COC2CSN1C2",
      "reaction_energy": -20,
      "error": 3
    },
    {
      "product": "C1=CSNC1.C=O.[C-]#[NH+]",
      "reaction_energy": 205,
      "error": 3
    },
    {
      "product": "N=C(CO)/N=C/CC=S",
      "reaction_energy": 5,
      "error": 3
    },
    {
      "product": "N=C(CO)N/C=C\\C=S",
      "reaction_energy": -61,
      "error": 3
    }
  ]
}

* * *

{
  "reactant": "CCS/C=C(\\Cl)C/C=C/Cl",
  "reactions_kj_mol": [
    {
      "product": "C=C.S=CC(Cl)C/C=C/Cl",
      "reaction_energy": 116,
      "error": 3,
      "type": "loss of ethylene"
    },
    {
      "product": "CCS[C@@H]1C(Cl)=CC[C@@H]1Cl",
      "reaction_energy": -66,
      "error": 3
    },
    {
      "product": "CCSC(Cl)/C=C\\C=C\\Cl",
      "reaction_energy": -1,
      "error": 3
    }
  ]
}

* * *

{
  "reactant": "COCC/[O+]=C\\CCl",
  "reactions_kj_mol": [
    {
      "product": "C[O+]1CCOC(Cl)C1",
      "reaction_energy": -25,
      "error": 2
    },
    {
      "product": "C/C=[O+]/C.O=CCCl",
      "reaction_energy": -48,
      "error": 2
    }
  ]
}

* * *

{
  "reactant": "CCP1CC1",
  "reactions_kj_mol": [
    {
      "product": "C=CPCC",
      "reaction_energy": 20,
      "error": 1
    },
    {
      "product": "C/C=P/CC",
      "reaction_energy": 10,
      "error": 1
    },
    {
      "product": "C/C=P\\CC",
      "reaction_energy": 12,
      "error": 1
    },
    {
      "product": "C1CP1.C=C",
      "reaction_energy": 123,
      "error": 1,
      "type": "loss of ethylene"
    },
    {
      "product": "C1CCPC1",
      "reaction_energy": -60,
      "error": 1
    }
  ]
}